Calculated reactions (gas phase, no zero-point energy; relative to separate molecules; ±2 kcal/mol)

O=C=NC(Cl)[OH:3].OCC(N=[O:1])=[S:2] → O=C=NC(Cl)[O:3][S:2]/C(CO)=N\[OH:1] (addition): broken O3-H4; formed O1-H4, S2-O3; barrier 22.2 kcal/mol

O=[C:3]=N[CH:4](O)Cl.OCC(=S)[N:2]=[O:1] → O=[C:3](/N=[C:4](\O)Cl)[O:1][NH:2]C(=S)CO (addition): broken C4-H5; formed O1-C3, N2-H5; barrier 25.7 kcal/mol